Calculated reactions (electronic energies, gas phase; machine-learned potential, ±0.5 kcal/mol)

BC[C@H]1C[C@@H](N)N1
* BCC(N)NC=C, Ea = 22.1 kcal/mol
* B/C=C\CC(N)N, Ea = 41.0 kcal/mol
* BCC(N)CC=N, Ea = 56.3 kcal/mol
* BCC1CC=N1.N, Ea = 61.9 kcal/mol
* N=CC[BH2-]CC=[NH2+], Ea = 62.6 kcal/mol
* BN1[C@@H](C)C[C@H]1N, Ea = 72.0 kcal/mol
* BCC1C=CN1.N, Ea = 78.4 kcal/mol